Isomers by computed energy, kcal/mol (gas phase, electronic energies; best shapes found; ±0.6 kcal/mol)

isomer,energy
CSNC(C)(F)C(N)=O,0.0
CC(F)NSCC(N)=O,0.7
C[C@@]1(F)NSC[C@]1(N)O,8.0